[R]n1ccc(=O)cc1 (retro-[4+2] cycloaddition): computed barriers for 39 substituents R (electronic energies, gas phase; products apart; closed-shell steps only; lowest routes found; ±0.7 kcal/mol)

R = 4-methylphenyl: Cc1ccc(-n2ccc(=O)cc2)cc1 → C#C.Cc1ccc(/N=C/C=C=O)cc1

| R | barrier (kcal/mol) | reaction energy (kcal/mol) |
|---|---|---|
| chloro | 86 | 66 |
| bromo | 87 | 66 |
| cyano | 87 | 67 |
| hydroxy | 87 | 65 |
| methoxy | 88 | 66 |
| acetamido | 91 | 69 |
| methylsulfinyl | 91 | 67 |
| trifluoromethyl | 91 | 71 |
| propynyl | 93 | 72 |
| 2-thienyl | 93 | 73 |
| methylthio | 94 | 73 |
| carbamoyl | 95 | 73 |
| dimethylamino | 95 | 74 |
| amino | 95 | 72 |
| difluoromethyl | 95 | 74 |
| oxiranyl | 95 | 73 |
| phenyl | 96 | 77 |
| carboxy | 96 | 77 |
| 4-methylphenyl | 97 | 77 |
| 4-aminophenyl | 97 | 78 |
| 4-pyridyl | 97 | 75 |
| methoxycarbonyl | 98 | 78 |
| chloromethyl | 98 | 77 |
| fluoromethyl | 99 | 75 |
| formyl | 99 | 81 |
| silyl | 99 | 77 |
| vinyl | 99 | 75 |
| 2-oxopropyl | 99 | 76 |
| dimethylphosphino | 100 | 77 |
| methyl | 100 | 77 |
| acetyl | 100 | 78 |
| aminomethyl | 100 | 80 |
| tert-butyl | 100 | 77 |
| 2-hydroxyethyl | 101 | 76 |
| cyclopropyl | 101 | 77 |
| cyclobutyl | 101 | 77 |
| isopropyl | 101 | 77 |
| methoxymethyl | 102 | 78 |
| ethyl | 102 | 78 |